Calculated barriers (electronic energies, gas phase; relative to separate molecules; from a machine-learned potential, ±0.7 kcal/mol)

Reactions of COC(=O)/C=C/CCO.F

| product | barrier (kcal/mol) |
|---|---|
| CO/C(O)=C/C(F)CCO | 26.4 |
| CO.O=C(F)/C=C/CCO | 41.3 |
| COC(=O)CC(F)CCO | 46.2 |
| COC(=O)C(F)CCCO | 55.5 |


Reactions of CCOC(C)Br

| product | barrier (kcal/mol) |
|---|---|
| Br.C=COCC | 37.5 |
| CCOCCBr | 67.3 |
| Br.CC1CCO1 | 71.8 |